Isomers by computed energy, kcal/mol (gas phase, no zero-point energy; best shapes found; ±0.5 kcal/mol)

| isomer | energy |
|---|---|
| C=C(C)C(=N)NC | 0.0 |
| CN[C@]12C[C@@]1(C)N2 | 52.3 |
| C/N=C1\C[C-](C)[NH2+]1 | 75.6 |

| isomer | energy |
|---|---|
| N=C1S/C(=C\S)CC1N | 0.0 |
| N[C@]12N[C@H]1C/C(=C/S)S2 | 19.5 |
| N=C1NC1C/C(S)=C/S | 42.5 |
| S[C@H]1C[C@@H]2N=C2N[C@@H]1S | 42.5 |

| isomer | energy |
|---|---|
| CC(CS)C(=O)CCCO | 0.0 |
| CC(CS)C1(C)OCCO1 | 4.6 |
| C=C(OCCO)C(C)CS | 19.1 |

| isomer | energy |
|---|---|
| CC=C=C(F)C=N | 0.0 |
| CC(F)C#CC=N | 1.1 |
| CC(F)=C=C=CN | 8.7 |
| CC1C(F)=C1C=N | 23.1 |
| NC=C=C1CC1F | 24.3 |

| isomer | energy |
|---|---|
| CB(C)OC(C)N | 0.0 |
| CBOC(C)(C)N | 7.0 |
| C[BH-](C)OC(C)=[NH2+] | 22.0 |

| isomer | energy |
|---|---|
| CCCC(=O)c1ccc(F)cc1 | 0.0 |
| Fc1ccc(C2CCCO2)cc1 | 9.4 |
| C=CCC(O)c1ccc(F)cc1 | 18.2 |